Computed activation energies (gas phase, electronic energies; relative to separate molecules; closed-shell steps only)

From CC(N)COP
- CC([NH3+])[CH-]OP: barrier 71.0 ± 0.4 kcal/mol
- C=C(C)N.OP: barrier 71.2 ± 0.4 kcal/mol
- C=CCOP.N: barrier 78.6 ± 0.4 kcal/mol
- CCC(N)OP: barrier 78.9 ± 0.4 kcal/mol
- CC(N)C=O.P: barrier 81.6 ± 0.5 kcal/mol
- CC=N.COP: barrier 84.2 ± 2.0 kcal/mol


From CO[Si@@](C)(Cl)[C@](C)(C#N)CS
- C=S.CO[Si](C)(Cl)C(C)=C=N: barrier 50.2 ± 0.8 kcal/mol
- CO[Si@@](C)(Cl)[C@]1(C)[C]NSC1: barrier 61.8 ± 0.8 kcal/mol
- CO[Si@@](C)(Cl)SC[C@@H](C)C#N: barrier 76.5 ± 0.8 kcal/mol


From Cc1n[pH]cc1CCN(C)N
- Cc1[nH]pcc1CCN(C)N: barrier 28.5 ± 0.8 kcal/mol
- C=Cc1c[pH]nc1C.CNN: barrier 69.4 ± 0.8 kcal/mol


From CC1(C)C(O)=CCOC1F
- C=CC(O)=C(C)C.O=CF: barrier 45.6 ± 0.7 kcal/mol
- C=C[C@@]1(O)O[C@H](F)C1(C)C: barrier 68.8 ± 0.7 kcal/mol
- C.CC1=C(O)C=COC1F: barrier 81.3 ± 0.7 kcal/mol
- CC(C)C(F)OCC=C=O: barrier 93.2 ± 0.7 kcal/mol


From C=C1NC1C=N.N=C(N)S
- C[C@@]1(NC(N)=S)N[C@@H]1C=N: barrier 23.3 ± 0.7 kcal/mol
- N=CC1N=C1CC(N)(N)S: barrier 25.6 ± 0.7 kcal/mol
- N=C[C@@H]1N[C@H]1CNC(N)=S: barrier 30.4 ± 0.7 kcal/mol
- C[C@@]1(SC(=N)N)N[C@H]1C=N: barrier 31.2 ± 0.7 kcal/mol
- C[C@@]1(NC(=N)S)N[C@@H]1C=N: barrier 37.6 ± 0.7 kcal/mol
- C=C1NC1CNSC(=N)N: barrier 61.4 ± 2.1 kcal/mol


From FC/N=C\Br
- Br.[C-]#[N+]CF: barrier 38.7 ± 0.4 kcal/mol


From CC[C@@H](C)[C@H]([SiH3])/C=C\F
- C/C=C\C.FC/C=C/[SiH3]: barrier 59.7 ± 0.7 kcal/mol
- C=CCC.FC/C=C/[SiH3]: barrier 60.0 ± 0.7 kcal/mol
- C/C=C\C.FC/C=C\[SiH3]: barrier 61.2 ± 0.7 kcal/mol
- CC[C@@H](C)[C@@H]1[SiH2][C@@H]1CF: barrier 62.9 ± 0.7 kcal/mol
- C[C@@H]1[C@H](C)[C@@H](CF)[C@H]1[SiH3]: barrier 106.9 ± 0.6 kcal/mol


From CN1CC=NC(=O)N1C
- C=NC/C=N\C(O)=N\C: barrier 56.7 ± 0.6 kcal/mol
- C=NC(=O)/N=C\CNC: barrier 74.6 ± 0.6 kcal/mol
- C=NC/C=N\C(=O)NC: barrier 81.8 ± 0.7 kcal/mol
- CN1C=CN=C(O)N1C: barrier 90.9 ± 0.7 kcal/mol


From CCCC#CC(C)N
- CCC=C=[C-]C(C)[NH3+]: barrier 62.8 ± 0.6 kcal/mol
- C=CC#CCCC.N: barrier 73.0 ± 0.6 kcal/mol
- C#CCCC.CC=N: barrier 79.2 ± 0.6 kcal/mol
- CCC/C=C1/NC1C: barrier 92.4 ± 0.6 kcal/mol


From N#CC(Br)COCO
- C=O.N#CC(Br)CO: barrier 50.8 ± 0.6 kcal/mol
- C=C(Br)C#N.OCO: barrier 64.8 ± 0.6 kcal/mol
- N#CCC(Br)OCO: barrier 72.7 ± 0.6 kcal/mol
- CC(Br)C#N.O=CO: barrier 101.8 ± 2.1 kcal/mol


From CP1CC=C1N.FC=C=CBr
- CP1CC(/C(=C/F)CBr)C1=N: barrier 18.6 ± 0.8 kcal/mol


From C=C/N=C(\F)C(O)CN
- C=CN/C(F)=C/O.C=N: barrier 53.2 ± 0.6 kcal/mol
- NC[C@@H](O)[C@@]1(F)CC=N1: barrier 57.0 ± 0.6 kcal/mol
- C=C/N=C(F)/C=C/N.O: barrier 77.4 ± 0.6 kcal/mol